[4+2] cycloaddition, calculated reaction energy (gas phase, electronic energies; relative to separate molecules; ±0.8 kcal/mol)

reaction energy in kcal/mol
C#C/C(C)=C\S.c1ccccc1>>C#C[C@]1(C)[C@@H]2C=C[C@@H](C=C2)[C@@H]1S  +9
C=NC(=O)O.Cl/C(Br)=C1\CO1>>OC1=NC[C@]2(CO2)[C@@](Cl)(Br)O1  -36
CC1(C#N)NS1.N#C/N=C(\Cl)Br>>C[C@]1(C2=N[C@](Cl)(Br)N=C=N2)NS1  +12
C/N=C/C(=O)Br.CC1=CCP1O>>CN1C=C(Br)O[C@H]2CP(O)[C@]21C  -14
C=C=C=C(C)S.N=CC1(O)CO1>>C[C@]1(S)C#CCN[C@H]1[C@]1(O)CO1  0
C#C/C(O)=C/C.C=C(C)P1OS1>>C[C@H]1C(O)=C=CC[C@@]1(C)P1OS1  -17